Calculated start, saddle point and product (electronic energies, gas phase; ±1.4 kJ/mol)

C1CC2(CO2)O1 → O=CC1CCO1

12
reactant, positions in Å
C -1.0 0.8 1.0
C 0.4 0.3 1.0
C 0.1 -0.4 -0.3
C 0.8 -0.6 -1.6
O 0.4 -1.7 -0.7
O -1.3 0.1 -0.3
H -1.2 1.8 0.8
H -1.7 0.4 1.8
H 1.2 1.0 1.0
H 0.6 -0.5 1.8
H 1.9 -0.4 -1.6
H 0.2 -0.5 -2.5

12
transition state, 202 kJ/mol above the reactant
C -1.1 1.0 0.9
C 0.2 0.2 1.0
C 0.0 -0.1 -0.4
C 0.8 -1.0 -1.3
O 1.5 -1.8 -0.7
O -1.1 0.5 -0.5
H -1.0 2.1 0.8
H -1.9 0.7 1.4
H 1.2 0.8 1.2
H 0.2 -0.7 1.7
H 1.3 -0.1 -1.8
H 0.1 -1.3 -2.1

12
product, -57 kJ/mol relative to the reactant
C -1.0 0.9 0.7
C 0.5 0.3 0.9
C 0.4 0.1 -0.6
C 0.4 -1.3 -1.1
O 1.1 -2.2 -0.6
O -0.9 0.7 -0.7
H -1.1 1.9 0.9
H -1.8 0.3 1.1
H 1.2 1.1 1.2
H 0.6 -0.6 1.5
H 1.2 0.7 -1.2
H -0.3 -1.6 -1.9

Changing bonds at start, saddle and product (Å; atoms numbered as listed): C3–O5 1.39, 2.31, 2.39; C4–H11 1.08, 1.16, 2.13; C3–H11 2.21, 1.94, 1.09


O=C(O)/C=C/c1ccco1 → C=Cc1ccco1.O=C=O (loss of carbon dioxide)

16
reactant, positions in Å
C 0.2 -0.7 0.3
C 1.3 -1.1 -0.4
C 2.1 -2.3 -0.2
O 3.2 -2.5 -0.6
O 1.5 -3.3 0.5
C -0.5 0.5 0.1
C -1.5 1.1 0.8
C -1.8 2.3 0.2
C -1.0 2.4 -0.9
O -0.2 1.3 -0.9
H -0.1 -1.3 1.2
H 1.6 -0.5 -1.2
H 0.6 -3.1 0.7
H -2.0 0.7 1.7
H -2.6 3.0 0.4
H -0.8 3.1 -1.7

16
transition state, 259 kJ/mol above the reactant
C 0.2 -0.7 0.4
C 1.0 -1.4 -0.6
C 2.1 -2.4 0.0
O 3.2 -2.1 0.1
O 1.5 -3.5 0.2
C -0.5 0.5 0.2
C -1.3 1.2 1.0
C -1.7 2.4 0.3
C -1.0 2.3 -0.9
O -0.3 1.2 -1.0
H 0.0 -1.2 1.3
H 1.2 -0.9 -1.5
H 0.6 -2.5 -0.5
H -1.6 0.9 2.0
H -2.3 3.2 0.7
H -1.0 3.0 -1.7

16
product, -46 kJ/mol relative to the reactant
C -0.6 -1.5 -0.4
C -0.1 -2.0 -1.6
C 2.2 -0.5 1.3
O 2.5 0.3 0.6
O 1.8 -1.4 2.0
C -0.6 -0.1 -0.1
C -1.0 0.6 1.0
C -0.7 2.0 0.7
C -0.3 2.1 -0.6
O -0.2 0.8 -1.1
H -1.0 -2.1 0.4
H 0.2 -1.4 -2.4
H -0.2 -3.1 -1.7
H -1.4 0.2 1.9
H -0.9 2.9 1.3
H 0.1 2.9 -1.2

Bond lengths, start to saddle to product (Å; atoms in order): C2–C3 1.48, 1.62, 3.93; O5–H13 0.96, 1.49, 4.51; C2–H13 2.41, 1.25, 1.08